Calculated start, saddle point and product (electronic energies, gas phase; ±0.6 kcal/mol)

CS(=O)CC(=O)SCCl → C[S+](O)/C=C(\[O-])SCCl ([1,3] hydrogen shift)

Start (Å)
C 0.710 -0.382 -0.425
C -0.792 -0.254 -0.506
O -1.531 -1.194 -0.366
S -1.334 1.406 -0.790
C -3.096 1.106 -0.811
S 1.156 -0.757 1.303
C 2.928 -0.737 1.010
O 0.839 0.456 2.084
Cl -3.721 0.676 -2.418
H 1.225 0.535 -0.712
H 1.022 -1.223 -1.045
H -3.593 2.013 -0.489
H -3.306 0.275 -0.143
H 3.401 -0.913 1.973
H 3.195 -1.529 0.314
H 3.211 0.242 0.629

Saddle point (Å), 40.7 kcal/mol above the start
C 0.617 0.171 0.122
C -0.810 0.167 -0.201
O -1.658 -0.468 0.382
S -1.203 1.331 -1.516
C -2.965 1.051 -1.586
S 1.077 -1.032 1.321
C 2.790 -1.262 0.858
O 1.119 0.087 2.419
Cl -3.438 -0.211 -2.751
H 0.867 0.809 1.425
H 1.305 0.312 -0.706
H -3.442 1.975 -1.890
H -3.296 0.730 -0.604
H 3.292 -1.716 1.708
H 2.829 -1.929 -0.001
H 3.228 -0.292 0.631

Product (Å), 16.6 kcal/mol from the start
C 0.536 0.079 0.004
C -0.872 0.125 -0.261
O -1.747 -0.440 0.363
S -1.244 1.170 -1.693
C -2.992 0.849 -1.797
S 1.029 -0.849 1.269
C 2.741 -1.141 0.852
O 1.301 0.065 2.639
Cl -3.410 -0.485 -2.910
H 1.350 0.989 2.362
H 1.252 0.654 -0.565
H -3.488 1.741 -2.162
H -3.341 0.567 -0.808
H 3.239 -1.517 1.740
H 2.763 -1.877 0.053
H 3.194 -0.209 0.526

Bond lengths, start to saddle to product (Å; atoms in order): C1-H10 1.09, 1.47, 2.66; O8-H10 2.82, 1.25, 0.97